Calculated barriers for different R in [R]CNC(C)=O (loss of methane) (electronic energies, gas phase; products apart; closed-shell steps only; lowest routes found; machine-learned potential)

R = trifluoromethoxy: CC(=O)NCOC(F)(F)F → C.O=C=NCOC(F)(F)F

| R | barrier (kJ/mol) | reaction energy (kJ/mol) |
|---|---|---|
| trimethylsilyl | 356 ± 3 | +67 ± 3 |
| dimethylphosphino | 357 ± 2 | +69 ± 2 |
| cyclobutyl | 359 ± 3 | +67 ± 3 |
| ethyl | 359 ± 2 | +64 ± 2 |
| methyl | 360 ± 2 | +65 ± 2 |
| H | 360 ± 1 | +66 ± 2 |
| dimethylamino | 360 ± 2 | +63 ± 2 |
| isopropyl | 360 ± 2 | +65 ± 2 |
| cyano | 360 ± 2 | +78 ± 2 |
| 4-pyridyl | 361 ± 3 | +73 ± 3 |
| 4-(trifluoromethyl)phenyl | 361 ± 4 | +73 ± 4 |
| phenyl | 361 ± 3 | +70 ± 3 |
| 4-cyanophenyl | 361 ± 4 | +74 ± 4 |
| vinyl | 361 ± 2 | +67 ± 2 |
| 4-methylphenyl | 361 ± 4 | +69 ± 4 |
| 4-chlorophenyl | 361 ± 4 | +72 ± 4 |
| cyclopropyl | 361 ± 2 | +64 ± 2 |
| isopropenyl | 361 ± 2 | +69 ± 2 |
| 2-thienyl | 361 ± 3 | +71 ± 3 |
| 4-fluorophenyl | 361 ± 4 | +71 ± 4 |
| trifluoromethyl | 361 ± 3 | +75 ± 3 |
| 4-aminophenyl | 361 ± 4 | +68 ± 4 |
| 2-furyl | 362 ± 3 | +70 ± 3 |
| amino | 363 ± 2 | +69 ± 2 |
| methylthio | 363 ± 2 | +73 ± 2 |
| ethynyl | 364 ± 2 | +71 ± 2 |
| allyl | 364 ± 2 | +65 ± 2 |
| propynyl | 364 ± 2 | +69 ± 2 |
| chloro | 364 ± 2 | +77 ± 2 |
| mercapto | 365 ± 2 | +76 ± 2 |
| oxiranyl | 365 ± 2 | +70 ± 2 |
| aminomethyl | 365 ± 2 | +68 ± 2 |
| silyl | 366 ± 2 | +75 ± 2 |
| methoxy | 366 ± 2 | +72 ± 2 |
| difluoromethyl | 366 ± 2 | +75 ± 2 |
| benzyl | 366 ± 4 | +67 ± 4 |
| fluoromethyl | 366 ± 2 | +71 ± 2 |
| cyanomethyl | 366 ± 2 | +79 ± 2 |
| fluoro | 366 ± 2 | +76 ± 2 |
| chloromethyl | 366 ± 2 | +72 ± 2 |
| propargyl | 367 ± 2 | +70 ± 2 |
| methoxymethyl | 368 ± 2 | +67 ± 2 |
| carboxy | 368 ± 2 | +73 ± 2 |
| methoxycarbonyl | 369 ± 3 | +72 ± 3 |
| 2-oxopropyl | 371 ± 3 | +75 ± 3 |
| carbamoyl | 371 ± 2 | +77 ± 2 |
| hydroxymethyl | 372 ± 2 | +73 ± 2 |
| formyl | 372 ± 2 | +72 ± 2 |
| acetyl | 372 ± 2 | +72 ± 2 |
| acetoxy | 374 ± 3 | +79 ± 3 |
| acetamido | 374 ± 3 | +81 ± 3 |
| trifluoromethoxy | 377 ± 3 | +80 ± 3 |
| phenoxy | 378 ± 4 | +74 ± 4 |
| 2-hydroxyethyl | 380 ± 2 | +86 ± 2 |
| dihydroxyboryl | 383 ± 2 | +77 ± 2 |